Isomers, calculated energies in kcal/mol (gas phase, electronic energies; best shapes found; ±0.5 kcal/mol)

| isomer | energy |
|---|---|
| C=C[CH+]CCl | 0 |
| [CH2+][C@H]1C[C@@H]1Cl | 4 |
| C=CC[CH+]Cl | 6 |